Computed reactant, transition state and product (electronic energies, gas phase; ±0.7 kcal/mol)

[N-]=[N+]=CN.[NH4+] → N.[N-]=[N+]=C[NH3+] (hydrogen transfer between molecules)

Start (Å)
C 0.12 -1.34 1.12
N -0.32 -1.76 -0.02
N -0.71 -2.07 -1.05
N 0.31 0.08 1.22
H 0.29 -2.05 1.90
H 1.26 0.29 1.50
H -0.29 0.47 1.94
N -0.20 1.12 -1.31
H -0.13 2.13 -1.37
H -0.00 0.78 -0.30
H -1.14 0.84 -1.59
H 0.46 0.70 -1.95

Saddle point (Å), 2.0 kcal/mol above the start
C 0.09 -1.35 1.03
N -0.41 -1.82 -0.08
N -0.84 -2.21 -1.05
N 0.26 0.08 1.11
H 0.29 -2.03 1.84
H 1.20 0.31 1.41
H -0.38 0.49 1.79
N -0.12 1.16 -1.23
H -0.02 2.17 -1.21
H 0.07 0.63 -0.03
H -1.05 0.95 -1.59
H 0.54 0.80 -1.91

Product (Å), 1.0 kcal/mol from the start
C 0.10 -1.37 1.05
N -0.41 -1.82 -0.06
N -0.84 -2.23 -1.02
N 0.27 0.07 1.14
H 0.30 -2.03 1.87
H 1.21 0.31 1.43
H -0.38 0.49 1.81
N -0.14 1.19 -1.31
H -0.04 2.20 -1.31
H 0.10 0.55 0.16
H -1.06 1.00 -1.68
H 0.52 0.84 -2.00

Bond lengths, start to saddle to product (Å; atoms in order): N8–H10 1.08, 1.32, 1.62; N4–H10 1.70, 1.29, 1.10


C=N[C@@](C#CF)(OC)[C@@H](C)O → C#N.COC(=C=CF)C(C)O (loss of hydrogen cyanide)

Start (Å)
C 1.79 -1.89 0.23
N 0.60 -1.49 0.08
C 0.33 -0.07 -0.11
C 1.51 0.80 -0.07
C 2.48 1.51 -0.00
F 3.51 2.27 0.05
O -0.22 0.12 -1.40
C -1.39 -0.62 -1.73
C -0.61 0.34 1.05
C -1.22 1.71 0.85
O -1.67 -0.59 1.21
H 2.66 -1.23 0.21
H 1.96 -2.96 0.37
H -1.25 -1.68 -1.55
H -1.53 -0.45 -2.80
H -2.26 -0.27 -1.18
H 0.02 0.34 1.95
H -1.87 1.94 1.70
H -0.45 2.47 0.79
H -1.81 1.73 -0.06
H -1.28 -1.46 1.10

Saddle point (Å), 33.9 kcal/mol above the start
C 1.91 -1.77 0.22
N 0.75 -1.47 0.07
C 0.26 0.22 -0.20
C 1.43 0.99 -0.14
C 2.65 0.66 0.06
F 3.82 1.23 0.21
O -0.27 0.20 -1.46
C -1.44 -0.59 -1.72
C -0.68 0.42 1.00
C -1.44 1.73 0.87
O -1.63 -0.61 1.16
H 2.72 -0.61 0.17
H 2.43 -2.70 0.36
H -1.27 -1.63 -1.45
H -1.59 -0.51 -2.79
H -2.30 -0.22 -1.19
H -0.02 0.47 1.87
H -2.09 1.84 1.73
H -0.74 2.56 0.83
H -2.05 1.73 -0.03
H -1.15 -1.44 1.13

Product (Å), -14.6 kcal/mol from the start
C 1.35 -3.49 0.92
N 0.47 -2.77 1.11
C 0.26 0.63 -0.34
C 1.56 0.59 -0.18
C 2.84 0.56 0.05
F 3.58 1.68 0.21
O -0.25 0.79 -1.60
C -1.32 -0.08 -1.98
C -0.67 0.65 0.86
C -1.56 1.87 0.84
O -1.50 -0.49 0.92
H 3.45 -0.33 0.13
H 2.16 -4.15 0.74
H -1.02 -1.12 -1.87
H -1.51 0.14 -3.02
H -2.22 0.08 -1.38
H -0.02 0.69 1.74
H -2.20 1.87 1.72
H -0.96 2.78 0.84
H -2.19 1.88 -0.05
H -0.94 -1.26 1.05

Changing bonds at start, saddle and product (Å; atoms numbered as listed): C1–H12 1.09, 1.42, 3.87; N2–C3 1.47, 1.78, 3.71; C5–H12 2.75, 1.27, 1.08


CC12OCN1CCC2=O → C=NCCC(=O)C(C)=O

Start (Å)
C -1.54 0.55 -1.45
C -0.62 0.33 -0.28
O -0.69 1.39 0.70
C 0.74 1.55 0.58
N 0.83 0.53 -0.48
C 1.52 -0.71 -0.05
C 0.58 -1.42 0.94
C -0.79 -1.02 0.43
O -1.82 -1.63 0.53
H -1.36 -0.21 -2.21
H -1.35 1.53 -1.88
H -2.57 0.48 -1.12
H 0.99 2.55 0.25
H 1.27 1.30 1.50
H 2.49 -0.46 0.37
H 1.68 -1.33 -0.93
H 0.69 -2.49 0.99
H 0.69 -1.01 1.95

Saddle point (Å), 37.8 kcal/mol above the start
C -1.48 0.66 -1.37
C -0.69 0.36 -0.12
O -0.87 1.24 0.93
C 1.07 1.61 0.24
N 0.82 0.43 -0.29
C 1.50 -0.79 0.13
C 0.47 -1.54 0.98
C -0.86 -1.08 0.39
O -1.88 -1.71 0.36
H -1.24 -0.02 -2.18
H -1.29 1.69 -1.68
H -2.53 0.56 -1.12
H 0.52 2.47 -0.10
H 1.99 1.76 0.79
H 2.41 -0.53 0.66
H 1.76 -1.37 -0.75
H 0.56 -2.62 0.94
H 0.50 -1.20 2.02

Product (Å), -8.5 kcal/mol from the start
C -2.36 0.71 -1.03
C -1.56 0.39 0.19
O -1.47 1.10 1.16
C 2.29 1.33 -0.24
N 1.42 0.43 -0.46
C 1.60 -0.84 0.21
C 0.36 -1.12 1.07
C -0.85 -0.98 0.19
O -1.27 -1.87 -0.51
H -1.69 0.75 -1.89
H -2.86 1.66 -0.90
H -3.08 -0.09 -1.23
H 2.18 2.30 -0.72
H 3.15 1.17 0.41
H 2.51 -0.87 0.82
H 1.67 -1.61 -0.56
H 0.40 -2.14 1.45
H 0.31 -0.41 1.89

Bond lengths, start to saddle to product (Å; atoms in order): C2–N5 1.48, 1.51, 3.06; O3–C4 1.44, 2.09, 4.02